Isomers, calculated energies in kJ/mol (gas phase, no zero-point energy; best shapes found; machine-learned potential)

C[C@H](O)C(=N)[C@@H](C)[SiH3]  0
C[C@@H](O)C(=N)[C@@H](C)[SiH3]  10 ± 2
C/C=C(/CC)NO[SiH3]  87 ± 2
C/C=C(\NO)C(C)[SiH3]  176 ± 2
CC[C@@]1([C@H](C)[SiH3])NO1  191 ± 2
CC/C(=[NH+]/O)C(C)[SiH2-]  277 ± 2

C/C=C(\C)ON[SiH2]C  0
C[SiH2]/C(C)=C(/C)ON  39 ± 2
C[SiH2][C@@H](C)[C@]1(C)NO1  42 ± 2

C=C1C(P)=CSC1N  0
C=C(C=N)/C(P)=C\S  74 ± 2
C=C(C=N)C(P)C=S  82 ± 2
CC1=C([PH-])C=[S+]C1N  134 ± 9
NC1C/C1=C(\P)C=S  159 ± 2

FC1=[SiH]CO[SiH]1Cl  0
F[SiH](Cl)C1=[SiH]CO1  3 ± 2
FC1=[O+]C[SiH-][SiH]1Cl  199 ± 9
F[C@@]12OC[Si@@H]1[Si@H]2Cl  215 ± 2
FC1=[O+]C[SiH]1[SiH-]Cl  262 ± 2

CC(=S)C(C)(O)Cl  0
C[C@@]1(S)O[C@@]1(C)Cl  69 ± 2
C/C(Cl)=C(\C)SO  73 ± 2

N=C(F)C(N)(S)N1NBCC1=O  0
N/C(F)=C(/N)S[BH-]1CC(=O)N=[NH+]1  54 ± 4
N/C(F)=C(/N)[SH+][BH-]1CC(=O)N=N1  147 ± 4
NC1(F)OC2=NN3[BH-](C2)[SH+]C31N  352 ± 4